Computed reactions, easiest found (gas phase, electronic energies; reactants and products apart; ±0.6 kcal/mol)

reaction, barrier, reaction energy (kcal/mol)
C=P(C)(C)C.CC(=N)C(F)F>>CC1(C(F)F)CP(C)(C)(C)N1,10.8,-22.8
C=P(C)(C)C.CC(=N)C(F)F>>C/C(=N\P(C)(C)(C)C)C(F)F,18.6,-7.5
C=C(C)C(C)=N.C=P(C)(C)C>>C=C(C)C(=C)NP(C)(C)(C)C,20.1,-5.6
N=CCCO.O=[N+]([O-])O>>NC(CCO)O[N+](=O)[O-],2.0,-16.3
N=CCCO.O=[N+]([O-])O>>OCCC1NON(O)O1,42.4,22.6
N=CCCO.O=[N+]([O-])O>>O=NO.[O-]/[NH+]=C\CCO,57.9,9.7
CC=N.O=[N+]([O-])O>>CC(N)O[N+](=O)[O-],-1.4,-19.7
CC=N.O=[N+]([O-])O>>CC1NON(O)O1,40.5,20.1